Computed reactions and their energies (gas phase, electronic energies; products apart; ±1.7 kJ/mol)

Reactant: COC(O)(CCCO)OC
Product: CO.COC(=O)CCCO
Reaction energy: -11 kJ/mol

Reactant: COC(O)(CCCO)OC
Product: C=CCC(O)(OC)OC.O
Reaction energy: 50 kJ/mol

Reactant: COC(O)(CCCO)OC
Product: CCCO.COC(=O)OC
Reaction energy: -27 kJ/mol

Reactant: COC(O)(CCCO)OC
Product: C.C=O.O=C(O)CCCO
Reaction energy: 3 kJ/mol

Reactant: COC(O)(CCCO)OC
Product: C=O.CCC(O)(OC)OC
Reaction energy: 77 kJ/mol

Reactant: COC(O)(CCCO)OC
Product: C.CO[C@@]1(O)CC[C@H](O)O1
Reaction energy: -42 kJ/mol